Calculated reactions, lowest barriers found (gas phase, no zero-point energy; products apart; closed-shell steps only; from a machine-learned potential, ±0.6 kcal/mol)

Start: S=C=N[C@@H]1C2=C(Cl)[C@H]21

| product | barrier (kcal/mol) | reaction energy (kcal/mol) |
|---|---|---|
| N#CS[C@@]1(Cl)C2=C[C@@H]21 | 26.0 | +4.2 |
| S=C=N/C=C1C=C/1Cl | 40.7 | -25.4 |


Start: C/C=C(\SNN)C(C)NN

| product | barrier (kcal/mol) | reaction energy (kcal/mol) |
|---|---|---|
| CCC(=S)C(C)NN.N=N | 40.5 | +8.2 |
| C/C=C(\CC)SNN.N=N | 59.8 | +18.7 |
| C/C=C(\SNN)C(C)=N.N | 89.6 | -15.9 |


Start: C=C(S)C(C=O)PF

| product | barrier (kcal/mol) | reaction energy (kcal/mol) |
|---|---|---|
| O[C@@H]1CC(=S)[C@@H]1PF | 37.3 | +5.7 |
| C[C@@]1(S)[C@H](C=O)P1F | 44.4 | -8.6 |
| C=C(S)[C@@H]1[C@@H](O)P1F | 49.1 | +5.3 |
| CC(=S)C(C=O)PF | 55.2 | -7.1 |
| C=C(S)/C(=C/O)PF | 56.7 | +1.7 |


Start: C=C1CNC1C(=O)NO

| product | barrier (kcal/mol) | reaction energy (kcal/mol) |
|---|---|---|
| C[C@@]12CN[C@@H]1C(=O)N2O | 56.3 | +2.6 |
| C[C@@]12CN1[C@@H]2C(=O)NO | 82.1 | +17.1 |